Calculated reactions (gas phase, electronic energies; closed-shell steps only; ±3 kJ/mol)

reactant: CC1C=C=C=C(S)C1
product: CC1C=C=CC(=S)C1
barrier: 152 kJ/mol

reactant: CC1C=C=C=C(S)C1
product: CC1C=C(S)C#CC1
barrier: 170 kJ/mol

reactant: CC1C=C=C=C(S)C1
product: CC1=CC#CC(S)C1
barrier: 178 kJ/mol

reactant: CC1C=C=C=C(S)C1
product: CC1(S)C#CC=CC1
barrier: 244 kJ/mol

reactant: CC1C=C=C=C(S)C1
product: S[C@@H]1C#C[C@H]2C[C@H]2C1
barrier: 260 kJ/mol


reactant: C=C(F)SC1CC=C1Cl
product: FC(=S)CC1CC=C1Cl
barrier: 118 kJ/mol

reactant: C=C(F)SC1CC=C1Cl
product: C=C/C(Cl)=C/SC(=C)F
barrier: 133 kJ/mol

reactant: C=C(F)SC1CC=C1Cl
product: C[C@@]1(F)S[C@H]2C=C[C@]21Cl
barrier: 231 kJ/mol

reactant: C=C(F)SC1CC=C1Cl
product: C#CSC1CC=C1Cl.F
barrier: 292 kJ/mol


reactant: C/C=C1\NC1(C)CBr
product: CC=C=NC(C)CBr
barrier: 247 kJ/mol


reactant: C[C@@]12CNO[C@]1(C)OC2
product: C=O.CC1=C(C)ONC1
barrier: 196 kJ/mol

reactant: C[C@@]12CNO[C@]1(C)OC2
product: C=C(C)CNOC(C)=O
barrier: 249 kJ/mol

reactant: C[C@@]12CNO[C@]1(C)OC2
product: C=C1OCC1(C)CNO
barrier: 303 kJ/mol

reactant: C[C@@]12CNO[C@]1(C)OC2
product: C[C@]1(C=N)CO[C@@]1(C)O
barrier: 305 kJ/mol